Computed reactions and their energies (electronic energies, gas phase; products apart; ±3 kJ/mol)

C/N=C/[C@H](C)[C@H](C)[C@@H](C)[SiH3]
* C/C=C(\C)[SiH3].C/C=C/NC, energy change 103 kJ/mol